Calculated reactions, lowest barriers found (gas phase, electronic energies; relative to separate molecules; from a machine-learned potential, ±2 kcal/mol)

reaction, barrier, reaction energy (kcal/mol)
C=CC=C=C=N.ClC1=N[C]CC1>>C=C[C@H]1C(=C=N)[C@]12CCC(Cl)=N2  -2.4  -83.1